Computed reactions, easiest found (gas phase, electronic energies; relative to separate molecules; products apart, ions in contact; closed-shell steps only)

From C=[N+](C)CC(=O)O

| product | barrier (kJ/mol) | reaction energy (kJ/mol) |
|---|---|---|
| C=[N+]1COC(O)C1 | 266 ± 2 | +72 ± 2 |
| C=NCC(=[OH+])OC | 274 ± 2 | +82 ± 2 |
| C=[N+](C)C=C(O)O | 281 ± 2 | +64 ± 2 |
| C=[N+](C)C.O=C=O | 311 ± 2 | -57 ± 2 |
| C=NCC(=O)[OH+]C | 338 ± 2 | +210 ± 2 |

---

From C=COC.N#COC(F)(F)F

| product | barrier (kJ/mol) | reaction energy (kJ/mol) |
|---|---|---|
| COC1CC(OC(F)(F)F)=N1 | 135 ± 3 | -95 ± 3 |
| C/N=C(\CC=O)OC(F)(F)F | 246 ± 9 | -169 ± 3 |

---

From CCC[C@@H](N)[C@H](C)N

| product | barrier (kJ/mol) | reaction energy (kJ/mol) |
|---|---|---|
| C.CCCC(N)C=N | 362 ± 9 | +64 ± 2 |
| CC=N.CCCCN | 429 ± 2 | +84 ± 2 |